Isomers by computed energy, kJ/mol (gas phase, no zero-point energy; best shapes found)

C=NC1=C(C)C=CC1  0
C=C1N2CC=CC12C  115 ± 2
CC1=C2CC(C=N2)C1  250 ± 2
CC1=CC2CN=C1C2  258 ± 2
CC1=CC2C=[NH+][C-]1C2  331 ± 9

CC1=NCC1O  0
C=C/C(C)=N/O  53 ± 2
C=C/C(C)=N\O  55 ± 2
C[C@]1(O)[C@H]2CN21  78 ± 2
CC1=[N+]([O-])CC1  111 ± 2
C/C=C/CN=O  142 ± 2
CC1=CCN1O  158 ± 2

NC1(O)[SiH2]CC=C1C=S  0
NC(=O)[SiH2]CC=C=CS  41 ± 3
N[C@]12O[C@@]1(C=S)CC[SiH2]2  52 ± 3
[NH2+]=C1[SiH2]CC=C1C(O)[S-]  97 ± 3
[NH3+]C1(O)[SiH2]C=C/C1=C\[S-]  129 ± 3

C/C(O)=C(/C=O)NS  0
CC(O)/C(C=O)=N/S  37 ± 9
CC(O)/C(=C/O)N=S  79 ± 9
C[C@H]1O[C@H](O)/C1=N/S  88 ± 9